Lowest calculated barriers found (gas phase, electronic energies; products apart; closed-shell steps only; from a machine-learned potential)

From CS/C(=C\CO)C1CC1

| product | barrier (kJ/mol) | reaction energy (kJ/mol) | kind |
|---|---|---|---|
| C=C/C=C(\CCO)SC | 251 ± 9 | -49 ± 3 |  |
| C=C(SC)C1CC1.C=O | 285 ± 3 | +76 ± 3 | loss of formaldehyde |